Easiest reactions found, calculated (electronic energies, gas phase; reactants and products apart; closed-shell steps only; from a machine-learned potential)

From CC/N=C(\C#CO)C(P)=C=S
- CC[N-]C(=C=CO)C(=P)C#[S+]: Ea = 152 ± 3 kJ/mol, ΔE 107 ± 9 kJ/mol  ([1,5] hydrogen shift)
- C/C=N\C(=C=CO)C(P)=C=S: Ea = 156 ± 3 kJ/mol, ΔE -23 ± 3 kJ/mol  ([1,5] hydrogen shift)
- CCNC(=C=C=O)C(P)=C=S: Ea = 252 ± 3 kJ/mol, ΔE -111 ± 3 kJ/mol  ([1,5] hydrogen shift)
- C=NC(=C=C(C)O)C(P)=C=S: Ea = 286 ± 3 kJ/mol, ΔE -30 ± 3 kJ/mol  ([1,5] shift of a group)

* * *

From CC1=CP1CO.O=C/C(Cl)=N/O
- C[C@@]1([C@@](Cl)(C=O)N=O)CP1CO: Ea = 143 ± 4 kJ/mol, ΔE -57 ± 4 kJ/mol  (addition)
- C[C@@H]1[C@@H]([C@](Cl)(C=O)N=O)P1CO: Ea = 149 ± 4 kJ/mol, ΔE -63 ± 4 kJ/mol  (addition)

* * *

From O=C=C1SCC=C1O
- C=CC(=[OH+])C([S-])=C=O: Ea = 132 ± 2 kJ/mol, ΔE 32 ± 2 kJ/mol  (ring opening)
- O=CC1=[S+]CC=C1[O-]: Ea = 203 ± 9 kJ/mol, ΔE 67 ± 9 kJ/mol  ([1,4] hydrogen shift)
- O=Cc1sccc1O: Ea = 260 ± 2 kJ/mol, ΔE -135 ± 2 kJ/mol  ([1,5] hydrogen shift)
- O=C1C2=C(O)C1CS2: Ea = 288 ± 3 kJ/mol, ΔE 272 ± 3 kJ/mol  (ring closure (ring of 4))
- O=C=C=C(O)/C=C\S: Ea = 294 ± 9 kJ/mol, ΔE 57 ± 2 kJ/mol

* * *

From BCCSCN
- BCCS.C=N: Ea = 223 ± 2 kJ/mol, ΔE 92 ± 2 kJ/mol

* * *

From C=C=CC(OC)N1CS1
- C=C(/C=C\OC)S1=NC1: Ea = 167 ± 3 kJ/mol, ΔE 58 ± 3 kJ/mol  ([2,3] sigmatropic shift)
- C=C=CC(/N=C\S)OC: Ea = 188 ± 9 kJ/mol, ΔE -79 ± 3 kJ/mol
- C1=NS1.C=C/C=C/OC: Ea = 198 ± 3 kJ/mol, ΔE 41 ± 3 kJ/mol
- C=C/C=C/N1CS1.C=O: Ea = 202 ± 3 kJ/mol, ΔE -10 ± 3 kJ/mol  (loss of formaldehyde)

* * *

From COCC(=O)C/N=C/O
- COCC(=O)CNC=O: Ea = 151 ± 3 kJ/mol, ΔE -56 ± 3 kJ/mol  ([1,3] hydrogen shift)
- COC[C@@H]1C=N[C@H](O)O1: Ea = 225 ± 3 kJ/mol, ΔE 1 ± 3 kJ/mol
- COC/C([O-])=C/[NH+]=C/O: Ea = 281 ± 3 kJ/mol, ΔE 100 ± 3 kJ/mol  ([1,2] hydrogen shift)
- CO/C=C(/O)C/N=C/O: Ea = 294 ± 3 kJ/mol, ΔE 33 ± 3 kJ/mol  ([1,3] hydrogen shift)

* * *

From CS/C(O)=C(\C)O
- C[S+]=C=C(C)[O-].O: Ea = 177 ± 2 kJ/mol, ΔE 234 ± 2 kJ/mol  (loss of water)
- CC(O)=C=O.CS: Ea = 241 ± 2 kJ/mol, ΔE 137 ± 2 kJ/mol  (loss of methanethiol)
- CSC(=O)C(C)O: Ea = 259 ± 2 kJ/mol, ΔE -60 ± 2 kJ/mol
- C[C@]1(O)S[C@@]1(C)O: Ea = 298 ± 9 kJ/mol, ΔE -14 ± 2 kJ/mol

* * *

From C=C(C)[C@@]1(C)SC[C@@H]2C[C@@]21Cl
- CC(C)=C(C)[C@@]1(Cl)C[C@H]1C=S: Ea = 191 ± 3 kJ/mol, ΔE 65 ± 3 kJ/mol
- C=C(C)C(=C)[C@@]1(Cl)C[C@H]1CS: Ea = 284 ± 9 kJ/mol, ΔE 73 ± 3 kJ/mol
- C=C(C)[C@@]1(C)SC=C[C@@]1(C)Cl: Ea = 343 ± 3 kJ/mol, ΔE -24 ± 3 kJ/mol

* * *

From C=C=CCON.S[C@@]12C[C@@H]1NS2
- C/C(=C\CON)N1S[C@]2(S)C[C@H]12: Ea = 294 ± 4 kJ/mol, ΔE -160 ± 4 kJ/mol  (addition)

* * *

From C=[B-]1C[O+]=C1C.CC(Br)C(N)N
- C=[B-]1CO[C@@]1(C)[NH2+][C@H](N)[C@@H](C)Br: Ea = 6 ± 4 kJ/mol, ΔE -24 ± 4 kJ/mol  (addition)
- C=C1OC[B-]1(C)[NH2+]C(N)C(C)Br: Ea = 260 ± 4 kJ/mol, ΔE -196 ± 4 kJ/mol  (addition)

* * *

From C=COC(N)=S.NCC1NC1=O
- C[C@@H](OC(N)=S)OC1=N[C@H]1CN: Ea = 150 ± 4 kJ/mol, ΔE -54 ± 4 kJ/mol  (addition)
- NCC1N=C1OCCOC(N)=S: Ea = 232 ± 4 kJ/mol, ΔE -22 ± 4 kJ/mol  (addition)

* * *

From C=C(SC=S)C(=O)CC
- C=C1SC(S)O/C1=C\C: Ea = 186 ± 3 kJ/mol, ΔE 26 ± 3 kJ/mol
- CCC1=C2CSC(O1)S2: Ea = 191 ± 3 kJ/mol, ΔE 164 ± 3 kJ/mol
- CCC(=O)C(=S)CC=S: Ea = 196 ± 9 kJ/mol, ΔE 18 ± 3 kJ/mol  ([1,3] shift of a group)
- CC/C([O-])=C(\C)[S+]=C=S: Ea = 207 ± 3 kJ/mol, ΔE 154 ± 9 kJ/mol  ([1,4] hydrogen shift)
- CC/C([O-])=C1/CC2S[S+]12: Ea = 216 ± 9 kJ/mol, ΔE 124 ± 3 kJ/mol
- C=C=C(O)CC.S=C=S: Ea = 233 ± 9 kJ/mol, ΔE 80 ± 3 kJ/mol
- C#CC(=O)CC.S=CS: Ea = 261 ± 3 kJ/mol, ΔE 169 ± 3 kJ/mol
- C=C(SC=S)/C(O)=C/C: Ea = 314 ± 3 kJ/mol, ΔE 41 ± 3 kJ/mol  ([1,3] hydrogen shift)